Isomers by computed energy, eV (electronic energies, gas phase; best shapes found; machine-learned potential, ±0.02 eV)

N#CC1=CC(=O)CS1=O < O=C1CSC1=C=C=NO < O=C1CSC=C=C=NO1 < O=NC#CC1SCC1=O < O=NC#CC1=C(O)CS1
0.00, 2.65, 2.80, 3.49, 3.68

C/N=C(\C)CF < C=CC(F)NC < C=NC(C)CF < C[C@@H]1[C@H](F)N1C < C/C=[N+](/C)[CH-]F
0.00, 0.03, 0.06, 0.58, 1.78